Isomers by computed energy, kcal/mol (gas phase, electronic energies; best shapes found; from a machine-learned potential, ±0.6 kcal/mol)

| isomer | energy |
|---|---|
| C=NC/C(=N/C)SC | 0 |
| C=NC/C(=N\C)SC | 1 |
| CN1CC12NCCS2 | 3 |
| C=NC1(SC)CN1C | 18 |

---

| isomer | energy |
|---|---|
| CC(=O)C(C)C(=O)C=C=S | 0 |
| CC(=O)C(C)C(=C=S)C=O | 2 |
| CC(=O)[C@@H](C)[C@]12O[C@H]1C2=S | 58 |

---

| isomer | energy |
|---|---|
| C=C=C(C)OC=O | 0 |
| CC1(C=O)CC1=O | 3 |
| C=C1OC1(C)C=O | 10 |
| C=C1O[C@@H]2O[C@]12C | 26 |

---

| isomer | energy |
|---|---|
| CC1(C)CC(C=O)CN1 | 0 |
| CC1=C[C@@H](O)[C@@H](CN)C1 | 3 |
| CC1COC=C(CN)C1 | 7 |
| C=C(C)CC(C=O)CN | 13 |
| C=C(C)C[C@@H]1CN[C@@H]1O | 24 |
| C=C(C)CO/C=C\CN | 32 |

---

| isomer | energy |
|---|---|
| NC(=O)CC(C=O)CC=O | 0 |
| NC(=O)C/C(C=O)=C/CO | 11 |
| NC(=O)C[C@@H](C=O)[C@@H]1CO1 | 24 |
| NC(=O)C/C(=C\O)C1CO1 | 27 |
| N=C1C[C@H]([C@@H]2CO2)[C@H](O)O1 | 32 |
| NC1=C[C@H]([C@@H]2CO2)[C@H](O)O1 | 42 |

---

| isomer | energy |
|---|---|
| COC(C)C=O | 0 |
| CO/C(C)=C/O | 7 |
| COC1(C)CO1 | 14 |
| CO[C@@H]1C[C@H]1O | 20 |

---

| isomer | energy |
|---|---|
| C=C/C(S)=C/N(C)C | 0 |
| CC1S/C1=C\N(C)C | 5 |
| CC(S)C1=CN(C)C1 | 11 |
| C/C=C(/[S-])C=[N+](C)C | 14 |
| CC(S)C#CN(C)C | 19 |

---

| isomer | energy |
|---|---|
| C=NCC(O)(Cl)CC=O | 0 |
| C=NCC(O)(Cl)/C=C\O | 7 |
| CN1CC(O)(Cl)C=CO1 | 32 |

---

| isomer | energy |
|---|---|
| C=CCC(C)C(=O)Br | 0 |
| COC1CC=C(Br)C1 | 14 |
| C=CC/C=C(/Br)OC | 32 |

---

| isomer | energy |
|---|---|
| CSSC/C=C(/C)F | 0 |
| CSS/C=C/C(C)F | 1 |
| C=CC(F)CSSC | 5 |
| CSSC[C@@H]1C[C@@H]1F | 13 |